Easiest reactions found, calculated (electronic energies, gas phase; reactants and products apart; closed-shell steps only; machine-learned potential)

C/C=C(\C)C(O)CSC
- C/C=C(C)/C=C/SC.O: Ea = 71.2 ± 0.6 kcal/mol   ΔE = 10.0 ± 0.6 kcal/mol  (loss of water)
- C/C=C\C.CSCC=O: Ea = 84.4 ± 0.6 kcal/mol   ΔE = 17.0 ± 0.6 kcal/mol
- C=C/C(C)=C\CSC.O: Ea = 88.3 ± 0.7 kcal/mol   ΔE = 11.5 ± 0.6 kcal/mol  (loss of water)
- C/C=C(\C)C=O.CSC: Ea = 88.6 ± 0.6 kcal/mol   ΔE = 10.4 ± 0.6 kcal/mol
- C[C@H]1[C@H](C)CSC[C@H]1O: Ea = 102.2 ± 0.7 kcal/mol   ΔE = -20.8 ± 0.6 kcal/mol

* * *

ON(F)C1COC1=S
- O=N[C@H]1CO[C@]1(F)S: Ea = 31.5 ± 0.6 kcal/mol   ΔE = -18.3 ± 0.6 kcal/mol
- O=NF.SC1=CCO1: Ea = 31.8 ± 0.6 kcal/mol   ΔE = 15.0 ± 0.6 kcal/mol
- F.O=NC1COC1=S: Ea = 37.6 ± 0.6 kcal/mol   ΔE = -16.8 ± 0.6 kcal/mol  (loss of hydrogen fluoride)
- F.O/N=C1/COC1=S: Ea = 42.4 ± 0.6 kcal/mol   ΔE = -30.3 ± 0.6 kcal/mol  (loss of hydrogen fluoride)
- F.O/N=C1\COC1=S: Ea = 42.5 ± 0.6 kcal/mol   ΔE = -31.7 ± 0.6 kcal/mol  (loss of hydrogen fluoride)
- C=CN(O)F.O=C=S: Ea = 44.1 ± 0.7 kcal/mol   ΔE = -19.1 ± 0.6 kcal/mol  (retro-[2+2] cycloaddition)
- ON1COC(=S)C1F: Ea = 61.2 ± 0.6 kcal/mol   ΔE = -47.8 ± 0.6 kcal/mol

* * *

C=C(N)CSC.C=C1CC(=O)S1
- C=C1CC(O)(CC(=N)CSC)S1: Ea = 20.7 ± 0.8 kcal/mol   ΔE = -12.0 ± 0.8 kcal/mol  (addition)
- C=C1CC(=O)CC(N)(CSC)S1: Ea = 24.5 ± 0.8 kcal/mol   ΔE = -25.8 ± 0.8 kcal/mol
- C=C1C=C(OC(C)(N)CSC)S1: Ea = 31.3 ± 0.8 kcal/mol   ΔE = 5.0 ± 0.9 kcal/mol  (addition)
- CSCC(=N)CC1(C)CC(=O)S1: Ea = 40.8 ± 0.8 kcal/mol   ΔE = -28.6 ± 0.8 kcal/mol  (addition)
- C=C(CSC)NC1(O)CC(=C)S1: Ea = 41.2 ± 0.8 kcal/mol   ΔE = -0.9 ± 0.8 kcal/mol  (addition)

* * *

CC#CN(N)CO
- C=O.CC=C=NN: Ea = 38.6 ± 0.5 kcal/mol   ΔE = 7.0 ± 0.5 kcal/mol  (loss of formaldehyde)
- C=O.CC#CNN: Ea = 50.0 ± 0.5 kcal/mol   ΔE = 20.5 ± 0.5 kcal/mol  (loss of formaldehyde)

* * *

CC1=CC(P)CON1
- C=O.CC(=N)/C=C\P: Ea = 43.2 ± 2.1 kcal/mol   ΔE = -6.5 ± 0.6 kcal/mol  (retro-[4+2] cycloaddition)
- CC1=NOCC=C1.P: Ea = 58.9 ± 2.1 kcal/mol   ΔE = 14.5 ± 0.6 kcal/mol
- CC1=CC(P)C[NH+]1[O-]: Ea = 61.6 ± 2.1 kcal/mol   ΔE = 17.3 ± 0.6 kcal/mol  ([1,2] shift of a group)

* * *

BNN(CO)C(C)=O
- BN/N=C(\C)O.C=O: Ea = 29.5 ± 0.6 kcal/mol   ΔE = 28.6 ± 0.6 kcal/mol  (loss of formaldehyde)
- BN/N=C(/C)O.C=O: Ea = 46.1 ± 0.6 kcal/mol   ΔE = 28.3 ± 0.6 kcal/mol  (loss of formaldehyde)
- BNNC(C)=O.C=O: Ea = 55.2 ± 0.6 kcal/mol   ΔE = 21.2 ± 0.6 kcal/mol  (loss of formaldehyde)
- B=N.C/C(O)=N\CO: Ea = 64.2 ± 0.6 kcal/mol   ΔE = 9.7 ± 0.6 kcal/mol
- BNN=C.CC(=O)O: Ea = 67.0 ± 0.6 kcal/mol   ΔE = 10.0 ± 0.6 kcal/mol  (loss of acetic acid)
- CBNN(C=O)CO: Ea = 74.8 ± 0.6 kcal/mol   ΔE = -5.2 ± 0.6 kcal/mol
- BNNCO.C=C=O: Ea = 75.1 ± 0.6 kcal/mol   ΔE = 40.9 ± 0.6 kcal/mol  (loss of ketene)